Calculated reactions (gas phase, no zero-point energy; relative to separate molecules; closed-shell steps only)

C/C=N/OC#N.O=C(Br)C(O)F
1. C[C@@H](Br)N(OC#N)C(=O)[C@@H](O)F; Ea = 31.7 ± 0.8 kcal/mol
2. C[C@@H](NOC#N)O[C@H](F)C(=O)Br; Ea = 38.5 ± 0.8 kcal/mol  (addition)
3. C/C=N/OC(=N)OC(F)C(=O)Br; Ea = 39.6 ± 0.8 kcal/mol  (addition)


C[C@@H]1C[C@@]12NO2.S=c1cc(Cl)[nH]o1
1. C[C@@H]1C[C@@]1(O)NSC1=C=C(Cl)NO1; Ea = 8.9 ± 1.0 kcal/mol


NOCC(=O)SSCF
1. NOCC(=S)OSCF; Ea = 50.6 ± 0.6 kcal/mol  ([1,3] shift of a group)
2. NO/C=C(\O)SSCF; Ea = 52.2 ± 0.6 kcal/mol
3. N.O=CC(=O)SSCF; Ea = 53.4 ± 0.6 kcal/mol  (loss of ammonia)
4. FC=S.NOCC(O)=S; Ea = 54.9 ± 0.6 kcal/mol
5. FCSS.NOC=C=O; Ea = 61.7 ± 0.6 kcal/mol


C#CCC1(O)CC1
1. C=C=C.O=C1CC1; Ea = 56.7 ± 0.3 kcal/mol
2. C#CCC(=O)CC; Ea = 69.3 ± 0.3 kcal/mol
3. C=C=C.OC1=CC1; Ea = 77.1 ± 0.3 kcal/mol
4. C=C1CC2(CC2)O1; Ea = 80.5 ± 0.3 kcal/mol
5. C#CCC1=CC1.O; Ea = 84.3 ± 0.3 kcal/mol  (loss of water)


CC1(Cl)SNCN=NC1=C=O
1. C=[NH+][S-].CC(Cl)=C=C=O.N#N; Ea = 25.3 ± 0.8 kcal/mol
2. CC(Cl)(C=C=O)SNC=[N+]=[N-]; Ea = 44.8 ± 0.8 kcal/mol
3. CC1(Cl)SNC=NN=C1C=O; Ea = 69.0 ± 0.8 kcal/mol  ([1,5] hydrogen shift)


C=CC#CC(N)S
1. C=CC#CC([NH3+])[S-]; Ea = 31.9 ± 0.5 kcal/mol  ([1,3] hydrogen shift)
2. C=CC#CC=N.S; Ea = 41.4 ± 0.5 kcal/mol  (loss of hydrogen sulfide)
3. CC=C=C1SC1N; Ea = 49.1 ± 0.5 kcal/mol
4. C#CC=C.NC=S; Ea = 65.8 ± 0.5 kcal/mol
5. CC=C=C=C(N)S; Ea = 68.3 ± 0.5 kcal/mol  ([1,5] hydrogen shift)